Computed reactions, easiest found (gas phase, electronic energies; reactants and products apart; closed-shell steps only; machine-learned potential)

C=NC(C)(C)C(Cl)OC

| product | reaction energy (kJ/mol) | barrier (kJ/mol) |
|---|---|---|
| COCC(C)(C)/N=C\Cl | 2 ± 3 | 286 ± 3 |
| C.C=NC(=C)C(Cl)OC | 97 ± 3 | 346 ± 9 |
| C.C=NC(C)(C)C(=O)Cl | -22 ± 3 | 363 ± 9 |
| [C-]#[N+]C(C)(C)C(Cl)OC.[H][H] | 125 ± 3 | 377 ± 3 |

CC1=CC(O)=C(O)C1

| product | reaction energy (kJ/mol) | barrier (kJ/mol) |
|---|---|---|
| CC1C=C(O)C(O)=C1 | -9 ± 1 | 147 ± 1 |
| CC1=CC(O)C(O)=C1 | 8 ± 1 | 156 ± 1 |
| CC1=CC(=O)C(O)C1 | -63 ± 1 | 240 ± 1 |
| CC1C=C(O)C(=O)C1 | -77 ± 1 | 349 ± 1 |

C=CC(OC)C(=C)S

| product | reaction energy (kJ/mol) | barrier (kJ/mol) |
|---|---|---|
| C/C=C\OC.C=C=S | 96 ± 2 | 164 ± 2 |
| C=C(S)/C=C/C.C=O | 26 ± 2 | 208 ± 2 |
| C=C1S[C@H](C)[C@H]1OC | -23 ± 2 | 210 ± 9 |
| COC1CCCC1=S | -82 ± 2 | 212 ± 9 |
| C=C/C=C(/C)S.C=O | 20 ± 2 | 215 ± 2 |
| C=CC(OC)C(C)=S | -13 ± 2 | 241 ± 2 |
| C=CC1(OC)SC1=C.[H][H] | 165 ± 2 | 280 ± 3 |

CC[C@]12C[C@@]1(Cl)O2

| product | reaction energy (kJ/mol) | barrier (kJ/mol) |
|---|---|---|
| C=C(CC)C(=O)Cl | -281 ± 2 | 56 ± 2 |
| C=C(Cl)C(=O)CC | -250 ± 2 | 80 ± 2 |

C=C(Br)C(=C)CCSC

| product | reaction energy (kJ/mol) | barrier (kJ/mol) |
|---|---|---|
| CSCCC1=C(Br)CC1 | 21 ± 3 | 174 ± 3 |
| C=C(Br)C1(C)CC[S+]1[CH2-] | 170 ± 3 | 218 ± 3 |
| C=C(Br)[C@]1(C)C[C@@H]1SC | 22 ± 3 | 283 ± 9 |
| C=C1CCSCCC1Br | -74 ± 3 | 385 ± 3 |

C#CCOO.C=C/C=C/OC

| product | reaction energy (kJ/mol) | barrier (kJ/mol) |
|---|---|---|
| COC1C=CCC=C1COO | -238 ± 2 | 104 ± 2 |
| C#CCOOC(C=C)COC | -37 ± 2 | 226 ± 2 |

CC(S)CBr.N=C(CF)N=O

| product | reaction energy (kJ/mol) | barrier (kJ/mol) |
|---|---|---|
| CC(CBr)SN/C(CF)=N\O | -116 ± 9 | 128 ± 9 |

C=C=C(C)OCC=C

| product | reaction energy (kJ/mol) | barrier (kJ/mol) |
|---|---|---|
| C=CCC(=C)C(C)=O | -153 ± 1 | 131 ± 1 |
| C=CC=O.CC#CC | 1 ± 1 | 195 ± 1 |
| C=C=C(C)[OH+]/C=C\[CH2-] | 323 ± 1 | 369 ± 2 |